[R]NC(=O)N[Si](C)(C)C ([1,3] hydrogen shift): calculated barriers against R (gas phase, no zero-point energy; lowest routes found; machine-learned potential, ±0.6 kcal/mol)

R = methylthio: CSNC(=O)N[Si](C)(C)C → CS/N=C(\[O-])[NH2+][Si](C)(C)C

| R | barrier (kcal/mol) | reaction energy (kcal/mol) |
|---|---|---|
| 4-fluorophenyl | 49.9 | +31.0 |
| methylthio | 50.7 | +32.5 |
| chloro | 48.4 | +28.2 |
| H | 53.5 | +35.1 |
| bromo | 45.1 | +25.1 |
| methyl | 52.1 | +36.0 |
| 2-furyl | 49.4 | +28.9 |